[1,4] hydrogen shift, calculated barrier (gas phase, no zero-point energy; closed-shell steps only)

barrier in kcal/mol
C#CC=C=C(O)N=C → [CH]/N=C(O)/C=C/C#C: 44.4 ± 0.6
CN/C(C)=C\C(O)OS → C/[NH+]=C(\C)CC(O)O[S-]: 22.6 ± 0.6
C=C([O-])c1ccccc1 → CC(=O)c1[c-]cccc1: 43.8 ± 0.4
CCCC(=O)C(=S)Cl → CC/C=C(\[O-])C(=[SH+])Cl: 55.4 ± 2.1
C=NC(C)(C)/B=C/C#N → C#[N+]C(C)(C)/[BH-]=C/C#N: 33.1 ± 0.7
N=CC(O)(S)C(=O)CCl → [NH2+]=CC(O)([S-])C(=O)CCl: 13.7 ± 0.7
C=C=C=NC(CC=C)CCC → C=C[C]/N=C(\CC=C)CCC: 52.6 ± 0.9
C=C1CCC(=O)P1C → C=P1=C(C)CCC1=O: 80.0 ± 2.1
CC(=C=O)N(O)CF → C/C(C=O)=[N+](\[O-])CF: 65.6 ± 2.1
C=C1C(O)=CNC1C → CC1=C([O-])C=[NH+]C1C: 46.1 ± 0.6
C#CC1=C(O)CBC1 → C=C=C1C=[BH-]CC1=[OH+]: 77.0 ± 0.6
NN=C=C(O)OCF → N[NH+]=C=C([O-])OCF: 14.5 ± 0.6